Calculated reaction path (electronic energies, gas phase; ±0.7 kcal/mol)

C=C1COCN1/C(=C\N)OC → C=CCOC/N=C(/C=N)OC

Reactant (Å):
C 0.76 -0.34 -2.18
C 0.02 -0.98 -1.26
C -0.54 -2.38 -1.37
O -1.44 -2.50 -0.27
C -0.95 -1.64 0.73
N -0.39 -0.52 -0.02
C 0.13 0.60 0.62
C -0.08 1.85 0.19
N -0.95 2.16 -0.87
O 0.83 0.24 1.75
C 1.28 1.30 2.56
H 1.18 0.63 -1.98
H 0.99 -0.83 -3.11
H 0.26 -3.11 -1.29
H -1.10 -2.55 -2.28
H -0.18 -2.13 1.33
H -1.77 -1.32 1.36
H 0.38 2.69 0.68
H -0.60 2.91 -1.45
H -1.17 1.37 -1.44
H 1.73 0.85 3.44
H 0.44 1.94 2.86
H 2.03 1.91 2.04

Transition state (Å), 68.6 kcal/mol above it:
C 1.43 -0.68 -1.47
C 0.04 -0.58 -1.34
C -0.81 -1.76 -1.73
O -0.85 -2.57 -0.54
C -0.48 -1.80 0.59
N -0.41 -0.45 0.08
C -0.07 0.69 0.72
C -0.28 1.84 -0.01
N -1.00 1.74 -1.17
O 0.52 0.55 1.92
C 0.86 1.76 2.58
H 2.07 -0.09 -0.81
H 1.88 -1.21 -2.29
H -0.37 -2.35 -2.53
H -1.83 -1.46 -2.00
H 0.46 -2.17 0.99
H -1.26 -1.87 1.36
H 0.28 2.75 0.17
H -0.38 0.52 -1.76
H -1.80 1.13 -0.98
H 1.20 1.48 3.57
H -0.01 2.42 2.64
H 1.66 2.27 2.05

Product (Å), at 9.2 kcal/mol:
C 1.47 -0.34 -2.74
C 0.30 -0.90 -3.00
C -0.45 -1.78 -2.05
O 0.27 -2.06 -0.86
C -0.26 -1.47 0.28
N -0.33 -0.03 0.13
C -0.30 0.70 1.16
C -0.35 2.19 0.98
N -0.20 2.75 -0.15
O -0.27 0.18 2.41
C 0.12 1.02 3.50
H 1.97 0.28 -3.47
H 1.96 -0.49 -1.78
H -0.67 -2.74 -2.54
H -1.41 -1.32 -1.81
H 0.39 -1.76 1.11
H -1.28 -1.84 0.48
H -0.53 2.81 1.85
H -0.17 -0.76 -3.96
H -0.04 2.02 -0.86
H 0.36 0.36 4.32
H -0.70 1.68 3.80
H 1.00 1.61 3.24

Bond lengths, start to saddle to product (Å; atoms in order): C2–N6 1.39, 1.49, 3.31; N9–H19 1.01, 1.48, 5.18; C2–H19 3.94, 1.25, 1.08


C=CC(Cl)N=C=O → C=C/C=N/C(=O)Cl ([1,3] shift of a group)

Reactant (Å):
C 0.65 -0.18 -1.70
C -0.09 0.70 -1.03
C -0.55 0.49 0.38
Cl 0.02 1.89 1.38
N -0.10 -0.75 0.92
C 0.09 -1.11 2.06
O 0.31 -1.57 3.10
H 0.98 -1.10 -1.25
H 0.94 0.03 -2.72
H -0.42 1.63 -1.47
H -1.63 0.55 0.44

Transition state (Å), 33.6 kcal/mol above it:
C 0.74 -0.15 -1.78
C -0.23 0.55 -1.17
C -0.64 0.24 0.18
Cl 0.26 1.54 2.06
N -0.18 -0.85 0.79
C -0.01 -0.76 2.07
O 0.19 -1.24 3.10
H 1.24 -0.96 -1.26
H 1.05 0.08 -2.79
H -0.72 1.37 -1.66
H -1.50 0.76 0.58

Product (Å), at 7.3 kcal/mol:
C 0.53 -0.46 -1.96
C -0.30 0.37 -1.33
C -0.44 0.40 0.13
Cl 0.42 1.42 2.95
N 0.37 -0.23 0.89
C 0.16 -0.20 2.26
O -0.08 -1.13 2.95
H 1.14 -1.16 -1.40
H 0.61 -0.46 -3.04
H -0.94 1.05 -1.88
H -1.26 0.98 0.54

Changing bonds at start, saddle and product (Å; atoms numbered as listed): C3–Cl4 1.81, 2.46, 3.13; Cl4–C6 3.07, 2.32, 1.78